Computed activation energies (electronic energies, gas phase; relative to separate molecules; closed-shell steps only; from a machine-learned potential)

# CO/C([O-])=C/CS(C)(=O)=O

| product | barrier (kcal/mol) | kind |
|---|---|---|
| C=CC(=O)OC.CS(=O)[O-] | 15.8 ± 0.7 | dissociation |
| CO/C=C(\[O-])CS(C)(=O)=O | 96.6 ± 0.7 |  |

# NC[Si@]1(N)C[C@@H]1O

| product | barrier (kcal/mol) | kind |
|---|---|---|
| C=CO.NC[Si-]=[NH2+] | 44.5 ± 2.1 | retro-[2+1] cycloaddition |
| N=[Si](CN)CCO | 67.1 ± 0.5 |  |

# CC1CCCC(=O)C1

| product | barrier (kcal/mol) | kind |
|---|---|---|
| C=CCCCC(=C)O | 63.2 ± 0.3 |  |
| CC1C=C(O)CCC1 | 69.5 ± 0.3 | [1,3] hydrogen shift |
| CC1CCC=C(O)C1 | 74.2 ± 0.3 | [1,3] hydrogen shift |
| C=C(O)CC/C=C/C | 76.3 ± 0.3 |  |
| C=CC(C)CC(=C)O | 76.9 ± 0.3 |  |
| C=CCC(C)CC=O | 85.4 ± 0.3 |  |
| CC(C)CCC=C=O | 91.5 ± 0.4 |  |
| O[C@@]12CCC[C@@H](C1)C2 | 93.4 ± 0.3 |  |
| C=CCC(=O)CCC | 125.1 ± 0.5 |  |

# C=C(N)PC=O.Cc1cc(F)n[nH]1

| product | barrier (kcal/mol) | kind |
|---|---|---|
| Cc1cc(F)n(C(C)(N)PC=O)n1 | 30.2 ± 1.0 | addition |
| CC(N)=[PH]=C[O-].CC1=CC(F)=[N+]=N1 | 33.6 ± 0.9 | hydrogen transfer between molecules |
| C=C(N)P[C@H](O)[C@@H]1C(=C)NN=C1F | 37.2 ± 0.9 | addition |

# O=CC(F)(F)Cl

| product | barrier (kcal/mol) | kind |
|---|---|---|
| FC1(F)OC1Cl | 59.1 ± 0.4 |  |
| F[C@H]1O[C@]1(F)Cl | 69.4 ± 0.5 |  |
| O=C(F)C(F)Cl | 111.2 ± 0.4 |  |

# CC[C@H](O)[C@H](C)[C@H](C)OC#N

| product | barrier (kcal/mol) | kind |
|---|---|---|
| C=C[C@@H](C)[C@@H](O)CC.N=C=O | 34.9 ± 0.8 | loss of isocyanic acid |
| C/C=C\[C@H](C)[C@H](C)OC#N.O | 72.5 ± 0.8 | loss of water |
| CCC(C)OC#N.CCC=O | 91.5 ± 0.8 |  |

# CCC(C)(S)N=C(C)C

| product | barrier (kcal/mol) | kind |
|---|---|---|
| CCC(C)([S-])[NH+]=C(C)C | 29.6 ± 0.6 | [1,3] hydrogen shift |
| C=C(CC)N=C(C)C.S | 45.2 ± 0.6 | loss of hydrogen sulfide |
| C=C(C)NC(C)(S)CC | 63.0 ± 0.6 | [1,3] hydrogen shift |

# CN(N)CON.O=C(CP)CCl

| product | barrier (kcal/mol) | kind |
|---|---|---|
| CN(CON)NC(=O)CCl.CP | 60.4 ± 0.8 |  |